Loss of methanol, calculated barrier and reaction energy (gas phase, no zero-point energy; products apart; closed-shell steps only; from a machine-learned potential, ±0.03 eV)

barrier, reaction energy in eV
CC/C=C(\C)C(C)(C)OC | C/C=C\C(C)=C(C)C.CO | 3.70 | 0.69
CO/C(O)=C(\F)N(C)N | CN(N)C(F)=C=O.CO | 2.09 | 1.25
CO[C@](C)(O)[C@H](CO)N=O | C/C(O)=C(\CO)N=O.CO | 2.48 | 0.41
CCN(OC)C(C)=N | C/C=N\C(C)=N.CO | 2.73 | -0.71
CONC1C[BH2-][N+]1(C)C | CO.C[N+]1(C)[BH2-]CC1=N | 2.71 | -0.95
CCCN(C)C(C=O)OC | CCCN(C)C=C=O.CO | 2.81 | 1.02
CO[C@](C)(CN)[C@H](C)Cl | C=C(CN)C(C)Cl.CO | 3.08 | 0.82
CO/C(O)=C1\CN1 | CO.O=C=C1CN1 | 2.04 | 0.83
CC/C=C(\C)C(C)(C)OC | C/C=C/C(C)=C(C)C.CO | 3.54 | 0.61
CC[C@](C)(O)[C@](C)(OC)[SiH2][SiH3] | C=C([SiH2][SiH3])C(C)(O)CC.CO | 2.52 | 0.48